Loss of nitrogen, calculated (electronic energies, gas phase; products apart; closed-shell steps only; machine-learned potential)

(barrier, reaction energy; kJ/mol)
- Cl[C@]12N=N[C@H]1O2 → N#N.O=C=CCl: 108 ± 9, -386 ± 2
- CC(C)(C)c1ccc(N=[N+]=[N-])o1 → CC(C)(C)C(=O)/C=C\C#N.N#N: 108 ± 4, -206 ± 4
- [N-]=[N+]=Nc1ccc(C2CC2)o1 → N#C/C=C\C(=O)C1CC1.N#N: 109 ± 3, -221 ± 3
- [N-]=[N+]=Nc1ccco1 → N#C/C=C\C=O.N#N: 112 ± 2, -212 ± 3
- CC(=O)c1ccc(N=[N+]=[N-])o1 → CC(=O)C(=O)/C=C\C#N.N#N: 118 ± 3, -189 ± 3
- CC(=O)Oc1ccc(C(=O)N=[N+]=[N-])o1 → CC(=O)Oc1ccc(N=C=O)o1.N#N: 133 ± 4, -219 ± 4
- [N-]=[N+]=NCC(=O)OCCl → N#N.N=CC(=O)OCCl: 176 ± 9, -214 ± 3
- CSCOC(=O)CN=[N+]=[N-] → CSCOC(=O)C=N.N#N: 177 ± 9, -215 ± 3
- [N-]=[N+]=NCC(=O)OCO → N#N.N=CC(=O)OCO: 180 ± 9, -214 ± 3
- N=NCC1CC1 → CC1CC1.N#N: 235 ± 9, -230 ± 2